Computed reactions and barriers (gas phase, electronic energies; products apart; machine-learned potential, ±0.6 kcal/mol)

C=N[C@@H:1]1C2=C([C@H](O)[C@@H](F)O2)[CH2:2]1 → C=N/[CH:1]=C1\O[C@H](F)[C@@H](O)C1=[CH2:2] (ring opening): broken C1–C2; energy change -24.1 kcal/mol, activation energy 27.8 kcal/mol

C=N[C@@H:1]1C2=C([C@H](O)[C@@H](F)O2)[CH2:2]1 → C=N/[CH:1]=C1/O[C@H](F)[C@@H](O)C1=[CH2:2] (ring opening): broken C1–C2; energy change -28.2 kcal/mol, activation energy 35.6 kcal/mol

O[C@H]1C2=[C:4](O[C@@H]1F)[C@@H]([N:2]=[CH2:1])[CH2:3]2 → O[C@H]1C2=[CH:3][C@@H]3[NH:2][CH2:1][C@:4]23O[C@@H]1F (rearrangement): broken C3–H5; formed C1–C4, N2–H5; energy change +8.4 kcal/mol, activation energy 71.7 kcal/mol

* * *

C[C:4](C)=C(F)[CH2:3][NH:2][CH3:1] → C[CH:4](C)C(F)=[CH2:3].[CH2:1]=[NH:2] (fragmentation): broken C1–H5, N2–C3; formed C4–H5; energy change +16.2 kcal/mol, activation energy 52.5 kcal/mol

CN[CH2:1][C:2](F)=[C:3](C)C → CN[C@@H:1]1[C@H:2](F)[C:3]1(C)C (rearrangement): broken C1–H4; formed C1–C3, C2–H4; energy change +12.3 kcal/mol, activation energy 71.9 kcal/mol

CC(=C(F)[CH2:2][NH:1]C)[CH3:3] → CC(C(F)=[CH2:2])=[CH2:3].C[NH2:1] (loss of methylamine): broken N1–C2, C3–H4; formed N1–H4; energy change +16.2 kcal/mol, activation energy 72.4 kcal/mol

CN[CH2:1][C:2](=C(C)C)[F:3] → CN[CH:1]=[C:2]=C(C)C.[FH:3] (loss of hydrogen fluoride): broken C1–H4, C2–F3; formed F3–H4; energy change +22.5 kcal/mol, activation energy 72.8 kcal/mol

C[NH:1]C[C:2](F)=[C:3](C)C → C[N:1]1C[C:2]1(F)[CH:3](C)C (rearrangement): broken N1–H4; formed N1–C2, C3–H4; energy change +8.1 kcal/mol, activation energy 80.0 kcal/mol